Computed reactions and barriers (gas phase, electronic energies; relative to the pair in contact; products in contact)

reactant: O=C(/C=C/C1CCC1)[O:1][CH3:2].[Cl-:3]
product: O=C(/C=C/C1CCC1)[O-:1].[CH3:2][Cl:3]
bonds: broken O1–C2; formed C2–Cl3
barrier: 24.5 ± 0.8 kcal/mol
reaction energy: 10.5 ± 0.8 kcal/mol

reactant: COC(=O)/C=C/[CH:1]1CC[CH2:2]1.[Cl-:3]
product: CO/C([O-])=C\C=[CH:1]/CC[CH2:2][Cl:3]
bonds: broken C1–C2; formed C2–Cl3
barrier: 55.7 ± 2.1 kcal/mol
reaction energy: 13.2 ± 0.8 kcal/mol

reactant: COC(=O)/C=C/C1C[CH2:2][CH2:1]1.[Cl-:3]
product: COC(=O)/C=C/C(C[CH2-:2])[CH2:1][Cl:3]
bonds: broken C1–C2; formed C1–Cl3
barrier: 64.5 ± 0.8 kcal/mol
reaction energy: 62.2 ± 0.8 kcal/mol

reactant: COC(=O)/C=[CH:1]/[CH:2]1CCC1.[Cl-:3]
product: C1C[CH:2]([Cl:3])C1.COC(=O)C=[CH-:1]
bonds: broken C1–C2; formed C2–Cl3
barrier: 83.0 ± 0.8 kcal/mol
reaction energy: 70.6 ± 0.8 kcal/mol

reactant: CO[C:2](=O)/[CH:1]=C/C1CCC1.[Cl-:3]
product: C(/C1CCC1)=[CH:1]/[Cl:3].CO[C-:2]=O
bonds: broken C1–C2; formed C1–Cl3
barrier: 91.4 ± 0.8 kcal/mol
reaction energy: 66.0 ± 0.8 kcal/mol

reactant: COC(=O)/C=[CH:1]/[CH:2]1CC[CH2:3]1.[Cl-]
product: C1C[CH:3]=[CH:2]1.COC(=O)C=[CH2:1].[Cl-]
bonds: broken C1–C2, C3–H4; formed C1–H4
barrier: 100.0 ± 0.8 kcal/mol
reaction energy: 27.9 ± 0.8 kcal/mol

* * *

reactant: COC(/C=C/C#N)=[O:1].C[C:2]#[O+]
product: C/[O+]=C(/C=C/C#N)[O:1][C:2](C)=O
bonds: formed O1–C2
barrier: 1.2 ± 0.8 kcal/mol
reaction energy: -2.0 ± 0.8 kcal/mol

* * *

reactant: COC(=O)/C=C\[SH:1].[O-]N=[O:2]
product: COC(=O)/C=C\[S-:1].O=N[OH:2]
bonds: broken S1–H3; formed H3–O2
barrier: 1.4 ± 0.7 kcal/mol
reaction energy: -0.7 ± 0.7 kcal/mol

* * *

reactant: C=C[O-:2].COC(=O)/[CH:1]=C/C=O
product: C=C[O:2][CH:1](/C=C\[O-])C(=O)OC
bonds: formed C1–O2
barrier: 8.7 ± 0.5 kcal/mol
reaction energy: -1.2 ± 0.5 kcal/mol

reactant: COC(=O)/[CH:1]=C/[CH:2]=[O:3].[O-][CH:5]=[CH2:4]
product: COC(=O)[CH:1](/C=[CH:2]/[CH2:4][O-:3])[CH:5]=O
bonds: broken C2–O3, C4–C5; formed C1–C5, C2–C4, O3–C4
barrier: 76.9 ± 0.6 kcal/mol
reaction energy: 14.4 ± 0.4 kcal/mol